Calculated barriers (gas phase, electronic energies; relative to separate molecules; closed-shell steps only; from a machine-learned potential)

reaction, barrier (kcal/mol)
CP(Cl)C1CC1=O -> C=CP(C)Cl.[C-]#[O+] | 30 ± 1
CP(Cl)C1CC1=O -> C[PH](Cl)=CC=C=O | 55 ± 1
CP(Cl)C1CC1=O -> CP(Cl)/C=C/C=O | 56 ± 1
CP(Cl)C1CC1=O -> C=PCl.OC1=CC1 | 61 ± 1
CP(Cl)C1CC1=O -> C/P=C1\CC1=O.Cl | 65 ± 1
CCC(C)(C)C(=O)B(C)O -> CCC(C)(C)B(C)O.[C-]#[O+] | 37 ± 1
CCC(C)(C)C(=O)B(C)O -> CCC(C)(C)C1(O)OB1C | 40 ± 1
CCC(C)(C)C(=O)B(C)O -> C=C.CB(O)C(O)=C(C)C | 59 ± 1
CCC(C)(C)C(=O)B(C)O -> CBO.CC=C(C)C.[C-]#[O+] | 62 ± 1
CCC(C)(C)C(=O)B(C)O -> CB(O)CCC(C)(C)C=O | 71 ± 1
N[C@]1(O)O[C@@H]2CC[C@@]1(N)O2 -> NC(=O)[C@@]1(N)CC[C@@H](O)O1 | 34 ± 1
N[C@]1(O)O[C@@H]2CC[C@@]1(N)O2 -> N.N[C@@]12CC[C@@H](OC1=O)O2 | 45 ± 1
N[C@]1(O)O[C@@H]2CC[C@@]1(N)O2 -> N=C1O[C@@H]2CC[C@@]1(N)O2.O | 51 ± 1
N[C@]1(O)O[C@@H]2CC[C@@]1(N)O2 -> N=C1CC[C@H](O)O[C@]1(N)O | 53 ± 1
N[C@]1(O)O[C@@H]2CC[C@@]1(N)O2 -> CC[C@@H]1OC(=N)[C@@](N)(O)O1 | 99 ± 1
CSSCO.N#C[C@H]1S[C@@H]1F -> CSSCOC(=N)[C@H]1S[C@@H]1F | 54 ± 1
FC#CC1OCC1=C1CC1 -> F/C=C1\[C@H]2OC[C@@]12C1=CC1 | 51 ± 1
CNC[C@H](Cl)[C@@H](C)PC -> CN/C=C\C(C)PC.Cl | 50 ± 1
CNC[C@H](Cl)[C@@H](C)PC -> CN[C@H](Cl)C[C@@H](C)PC | 54 ± 1
CNC[C@H](Cl)[C@@H](C)PC -> CNC/C=C(/C)PC.Cl | 56 ± 1
CNC[C@H](Cl)[C@@H](C)PC -> C[NH2+]C[C-](Cl)C(C)PC | 63 ± 1
C/C=N/C(C)(N)OC -> C/C=N/C(C)=N.CO | 50 ± 1
C/C=N/C(C)(N)OC -> C=C(N)/N=C/C.CO | 62 ± 1
C/C=N/C(C)(N)OC -> C=C/N=C(\C)N.CO | 77 ± 1
C/C=N/C(C)(N)OC -> C=C(/N=C/C)OC.N | 78 ± 1
CC#C[C@H](OC)[C@@H](C)N -> C=O.CC=C=CC(C)N | 50 ± 1
CC#C[C@H](OC)[C@@H](C)N -> CC=C=COC.CC=N | 55 ± 1
CC#C[C@H](OC)[C@@H](C)N -> C/C=C1/N[C@H](C)[C@H]1OC | 78 ± 1
CC#C[C@H](OC)[C@@H](C)N -> COC1=C[C@H](C)N[C@@H]1C | 78 ± 1
C#CCC(=C)C(C)(C)N -> CC(C)(N)C1=CC=CC1 | 69 ± 1
C#CCC(=C)C(C)(C)N -> C#C[C@H]1C[C@@H]1C(C)(C)N | 70 ± 2
C#CCC(=C)C(C)(C)N -> C=C1CC(=C)C(C)(N)C1 | 81 ± 1
C#CCC(=C)C(C)(C)N -> C=C1CC=CNC1(C)C | 82 ± 1
C=CNCC(=O)C=C=CC -> C/C=C1/C[C@H]2NCC(=O)[C@@H]12 | 45 ± 1
C=CNCC(=O)C=C=CC -> CC=C=CC(=O)C/N=C/C | 69 ± 1
C/C(F)=C(\O)P -> CC(F)=C=P.O | 61 ± 1
C/C(F)=C(\O)P -> CC(F)C(=O)P | 61 ± 1
CC(=C=N)C(C)CN -> C/C=C(\C)C=N.C=N | 55 ± 1
CC(=C=N)C(C)CN -> C/C=C/N.CC#CN | 62 ± 1
CC(=C=N)C(C)CN -> CC1=[C-][NH2+]CC1CN | 66 ± 2
CC(=C=N)C(C)CN -> C.C/C(C#N)=C\CN | 81 ± 1